Addition, calculated (gas phase, electronic energies; relative to separate molecules; closed-shell steps only; from a machine-learned potential)

barrier, reaction energy in kJ/mol
- CO.NC(=O)/C=C\C=O → COC(/C=C\O)C(N)=O: 88 ± 3, -53 ± 3
- C=CC=O.CNC → C=CC(O)N(C)C: 103 ± 2, -51 ± 2
- C=P.CS(=O)(=O)/C=C/C=O → CPC(C=C=O)S(C)(=O)=O: 118 ± 3, -135 ± 3
- C/C=C/C=O.N → C/C=C/C(N)O: 147 ± 2, -25 ± 2
- Cl.O=C/C=C/c1ccncc1 → O/C=C/C(Cl)c1ccncc1: 153 ± 3, -17 ± 3
- O=C/C=C/c1ccncc1.[SiH4] → O/C=C\C([SiH3])c1ccncc1: 153 ± 3, -73 ± 3
- C=CO.CS/C=C/C=O → CSC(/C=C\O)/C=C\O: 163 ± 3, -41 ± 3
- CCO.O=C/C=C/OC(F)(F)F → C[C@H](O)[C@@H](/C=C\O)OC(F)(F)F: 198 ± 4, -81 ± 4
- C/C=C\C=O.C=CC(=C)OC → C=C(OC)[C@H](C)[C@@H](C)C=C=O: 207 ± 2, -86 ± 2
- C#CCCN.Oc1ccccc1 → NCC=C=CC1C=CC(O)=CC1: 221 ± 4, 43 ± 4
- BC.NCc1ccc(Cl)cc1 → BCC1C=C(Cl)CC=C1CN: 234 ± 3, 44 ± 3
- C=CC(=C)C.CS(=O)CN → C=CC(C)(C)O[S+]([CH2-])CN: 255 ± 3, 58 ± 3
- CN(C)/C=C/C=O.c1ccoc1 → CN(C)/C(=C/C=O)C1C=CCO1: 268 ± 4, 4 ± 4
- CBC.C[Si](C)(C)/C=C/C=O → CBCC(O)/C=C/[Si](C)(C)C: 295 ± 3, -47 ± 3
- CP(C)C.NC/C=C/C=O → CP(C)CC(CN)CC=O: 307 ± 3, -79 ± 3